Loss of hydrogen chloride, calculated (gas phase, electronic energies; products apart; closed-shell steps only; ±3 kJ/mol)

(barrier, reaction energy; kJ/mol)
C=NC(N)(F)Cl | C=NC(=N)F.Cl | 90 | +50
CBBCC(Cl)OC | CBB/C=C/OC.Cl | 138 | +56
CCCC1(Cl)CCO1 | CC/C=C1/CCO1.Cl | 143 | +85
C[C@@]1(Cl)CC[C@@H](N)O1 | CC(=O)C/C=C\N.Cl | 167 | +81
CCC(=O)C(C)(Cl)OC | C=C(OC)C(=O)CC.Cl | 169 | +72
CCCO/C(CCl)=C(\C)F | C=C(F)C(=C)OCCC.Cl | 206 | +51
C=CC(Cl)SCC | C=C=CSCC.Cl | 211 | +111
CCC(C)C(Cl)(CC)CC | CCC(C)=C(CC)CC.Cl | 218 | +77
CC[C@@H](Cl)[C@@H](C)/C=C\O | CC/C=C(C)/C=C\O.Cl | 221 | +74
C=C1C(=N)CC(C)(Cl)C1=O | C=C1CC(=N)C(=C)C1=O.Cl | 232 | +75
CNC/C(Cl)=[O+]/[BH2-]C1=NC1C | CC1N=C1[BH2-]OC1=[N+](C)C1.Cl | 248 | +114
C=C(OCCl)C(C)Cl | C=CC(=C)OCCl.Cl | 250 | +81